Lowest calculated barriers found (electronic energies, gas phase; products apart; from a machine-learned potential, ±0.02 eV)

From CC[SiH](N)C[SiH2]C

| product | barrier (eV) | reaction energy (eV) |
|---|---|---|
| CC[SiH2]C[SiH](C)N | 2.07 | 0.04 |
| C=[Si](N)CC.C[SiH3] | 2.71 | 2.32 |
| C=[SiH]C.CC[SiH2]N | 2.81 | 2.44 |
| CC[SiH]=N.C[SiH2]C | 3.49 | 2.31 |
| CC.C[SiH2]C[SiH]=N | 3.54 | 2.13 |
| C[SiH2]CC[SiH](C)N | 4.07 | 0.16 |

* * *

From C/C=C(\C)C(=C=N)C(C)=O

| product | barrier (eV) | reaction energy (eV) |
|---|---|---|
| C/C=C(C)/C(C#N)=C(\C)O | 1.20 | -0.73 |
| CC(=O)C1=C(C)C(C)C1=N | 1.34 | -0.17 |
| C=C/C(C)=C(\[C]N)C(C)=O | 2.56 | 1.31 |
| C=C(O)C(=C=N)/C(C)=C/C | 2.90 | 0.65 |
| CC/C(C)=C(/C#N)C(C)=O | 2.93 | -1.05 |